Computed reactant, transition state and product (gas phase, electronic energies; ±0.8 kcal/mol)

C=[N+]([O-])[O-].NCCBr → C=[N+]([O-])OCCN.[Br-] (substitution at carbon)

Start (Å)
C -0.383 1.025 1.680
C 0.040 -0.423 1.809
Br 1.726 -0.551 2.827
N 0.463 1.846 0.831
H -1.377 1.006 1.225
H -0.471 1.479 2.669
H -0.664 -1.014 2.389
H 0.232 -0.879 0.837
H 0.382 1.455 -0.110
H 1.427 1.730 1.122
C -0.357 -1.031 -3.203
N -0.271 -0.785 -1.908
O 0.175 -1.675 -1.097
O -0.638 0.359 -1.439
H -0.736 -0.247 -3.830
H -0.044 -2.002 -3.542

Saddle point (Å), 15.1 kcal/mol above the start
C -0.181 1.363 1.132
C 0.170 -0.100 1.095
Br 2.029 -0.062 2.652
N 0.488 2.153 0.105
H -1.258 1.443 0.983
H 0.059 1.774 2.109
H -0.351 -0.819 1.700
H 0.885 -0.470 0.383
H 0.278 1.717 -0.785
H 1.488 2.060 0.244
C -0.429 -1.458 -2.227
N -0.892 -1.500 -0.995
O -1.058 -2.568 -0.345
O -1.182 -0.350 -0.404
H -0.321 -0.492 -2.684
H -0.219 -2.396 -2.706

Product (Å), -16.5 kcal/mol from the start
C -0.857 1.278 1.115
C -0.548 -0.165 0.768
Br 3.067 0.620 0.101
N -0.089 2.272 0.382
H -1.922 1.466 0.962
H -0.662 1.398 2.183
H -1.160 -0.857 1.353
H 0.516 -0.362 0.911
H -0.296 2.168 -0.604
H 0.902 2.040 0.455
C 0.754 -1.675 -1.489
N -0.468 -1.615 -1.058
O -1.335 -2.505 -0.985
O -0.867 -0.325 -0.626
H 1.388 -0.806 -1.382
H 1.083 -2.641 -1.829

Changing bonds at start, saddle and product (Å; atoms numbered as listed): C2–Br3 1.97, 2.43, 3.76; C2–O14 3.41, 2.03, 1.44